Calculated reaction energies (gas phase, electronic energies; products apart; closed-shell steps only; ±4 kJ/mol)

# CC(CBr)OC(=O)Cc1ccco1

| product | reaction energy (kJ/mol) |
|---|---|
| C=CCBr.O=C(O)Cc1ccco1 | 79 |
| C/C=C\Br.O=C(O)Cc1ccco1 | 75 |
| C/C=C/Br.O=C(O)Cc1ccco1 | 77 |
| CC(CBr)O/C(O)=C/c1ccco1 | 78 |
| CC(O)CBr.O=C=Cc1ccco1 | 152 |
| CC(CBr)OC(=O)/C=C/C=C\C=O | 64 |

# C#CC(C)(CCC(=C)C)N=C

| product | reaction energy (kJ/mol) |
|---|---|
| C=C=C(C)N=C.C=CC(=C)C | 83 |

# CONC=C(C)C

| product | reaction energy (kJ/mol) |
|---|---|
| C=O.CC(C)C=N | -105 |
| C=C(C)/C=N/OC.[H][H] | 80 |